Computed reactions and their energies (gas phase, no zero-point energy; products apart; closed-shell steps only; machine-learned potential, ±0.6 kcal/mol)

CCC(CN)OPC
- C=P.CCC(O)CN: energy change 34 kcal/mol
- C/C=C/CN.CPO: energy change 16 kcal/mol
- CC/C=C/N.CPO: energy change 12 kcal/mol
- CC/C=C\N.CPO: energy change 12 kcal/mol
- CC[C-](C[NH3+])OPC: energy change 67 kcal/mol
- C=C(CC)OPC.N: energy change 12 kcal/mol